[R]CC#N with 2-methoxybutadiene ([4+2] cycloaddition): calculated barriers against R (gas phase, electronic energies; relative to separate molecules; lowest routes found; ±0.7 kcal/mol)

R = methylthio: C=CC(=C)OC.CSCC#N → COC1=CCC(CSC)=NC1

barrier relative to R = H, reaction energy (kcal/mol)
fluoro: -5.7, -27.9
mercapto: -4.3, -25.1
methylthio: -2.3, -22.9
H: 0.0, -21.0
amino: 0.4, -23.1
methyl: 1.6, -20.7
ethyl: 1.6, -20.4
(R = H: 34.9 kcal/mol)